Computed reactions, easiest found (gas phase, electronic energies; reactants and products apart; closed-shell steps only; from a machine-learned potential, ±0.8 kcal/mol)

From C=P(C)(C)C.O=C1C=CC(=O)C=C1

| product | reaction energy (kcal/mol) | barrier (kcal/mol) |
|---|---|---|
| CP(C)(C)(C)C1=CC(=O)C=CC1=O | 1 | 20 |


From C[C@H]1O[C@@](C)(Cl)[C@@H]1F

| product | reaction energy (kcal/mol) | barrier (kcal/mol) |
|---|---|---|
| C/C=C/F.CC(=O)Cl | 2 | 63 |
| C=C[C@@H](F)[C@@](C)(O)Cl | -6 | 63 |
| C/C=C(/F)C(C)(O)Cl | -3 | 94 |


From C#CC(C)SC.C/C(Br)=C\CN

| product | reaction energy (kcal/mol) | barrier (kcal/mol) |
|---|---|---|
| CS[C@H](C)/C=C/[C@@](C)(Br)/C=C\N | -44 | 36 |


From C=C(NC)C1=C(O)OCC1F

| product | reaction energy (kcal/mol) | barrier (kcal/mol) |
|---|---|---|
| CN/C(C)=C1/C(=O)OCC1F | -22 | 10 |
| CNC1=C2[C@H](F)CO[C@@]2(O)C1 | 25 | 53 |
| C=C(NC)C(=C=O)C(F)CO | 16 | 56 |
| C=C(NC)/C(C(=O)O)=C(/C)F | -10 | 68 |